[R]C=CC=O with hydrogen sulfide (addition): calculated barriers for 7 substituents R (gas phase, no zero-point energy; relative to separate molecules; lowest routes found; ±2 kJ/mol)

R = carboxymethyl: O=C/C=C/CC(=O)O.S → O=C(O)C/C=C/C(O)S

| R | barrier relative to R = H (kJ/mol) | reaction energy (kJ/mol) |
|---|---|---|
| trimethylsilyl | -9 | -38 |
| allyl | -6 | -33 |
| cyclopropyl | -4 | -31 |
| cyclobutyl | -2 | -29 |
| H | 0 | -38 |
| carboxymethyl | 0 | -35 |
| hydroxymethyl | 7 | -33 |
(R = H: 146 kJ/mol)